Calculated barriers (gas phase, electronic energies; closed-shell steps only)

reaction, barrier (kcal/mol)
CC[C@H](/C=C/Br)[C@@H]1CN1>>C1=NC1.CC/C=C/CBr  56.0 ± 0.7
CC[C@H](/C=C/Br)[C@@H]1CN1>>CCC(/C=C/Br)CC=N  63.7 ± 2.1
CC[C@H](/C=C/Br)[C@@H]1CN1>>CC[C@H]1[C@@H]2CN2[C@@H]1CBr  89.1 ± 0.6
C=COC(/C=C/CCl)CO>>O=CCC(/C=C/CO)CCl  31.1 ± 0.7
C=COC(/C=C/CCl)CO>>CC=O.O/C=C/C=C/CCl  49.6 ± 0.7
C=COC(/C=C/CCl)CO>>C[C@H]1OC[C@@H](/C=C/CCl)O1  51.2 ± 0.7
C=COC(/C=C/CCl)CO>>CC=O.OCC=C=CCCl  59.1 ± 0.7
C=COC(/C=C/CCl)CO>>C=COC(=C)/C=C/CCl.O  70.3 ± 0.7
C=COC(/C=C/CCl)CO>>C=CO[C@H]1CO[C@@H]1CCCl  73.5 ± 0.7
C=COC(/C=C/CCl)CO>>C=CO.O/C=C/C=C/CCl  74.0 ± 0.7
CC(CC(C)Cl)=C(S)S>>C/C(CC(C)Cl)=C(/[S-])[SH2+]  42.2 ± 0.6
CC(CC(C)Cl)=C(S)S>>C/C(CC(C)Cl)=C(\[S-])[SH2+]  43.7 ± 0.6
CC(CC(C)Cl)=C(S)S>>C[C@@H](C[C@H](C)Cl)C(=S)S  49.2 ± 0.6
CC(CC(C)Cl)=C(S)S>>C/C=C/C(C)=C(S)S.Cl  55.2 ± 0.6
CC(CC(C)Cl)=C(S)S>>C=C(CC(C)Cl)C(=S)S.[H][H]  55.5 ± 0.7
CC(CC(C)Cl)=C(S)S>>C=CCC(C)=C(S)S.Cl  56.8 ± 0.6
CC(CC(C)Cl)=C(S)S>>C=C(C)C(=S)S.CCCl  67.5 ± 0.7
CC(C)(CO)C(O)CO>>C=C(O)C(C)(C)CO.O  79.8 ± 0.4
CC(C)(CO)C(O)CO>>CC(C)CO.O=CCO  86.6 ± 0.4
CC(C)(CO)C(O)CO>>C=O.CC(C)C(O)CO  94.3 ± 0.4
CC(C)(CO)C(O)CO>>C=O.CC(C)(CO)CO  99.5 ± 0.4
CC1=C(O)C(C)(Cl)N1>>CC(=N)/C(O)=C(\C)Cl  31.4 ± 0.6
CC1=C(O)C(C)(Cl)N1>>CC1=NC(C)=C1O.Cl  41.7 ± 0.6
CC1=C(O)C(C)(Cl)N1>>C[C@]12N[C@](C)(Cl)[C@H]1O2  60.5 ± 0.6
N#CS[C@H]1OC(F)=C2N[C@@H]21>>N#CS[C@@H]1[C@H]2N[C@]21C(=O)F  16.2 ± 0.7
CCC(C=O)NPC>>CC/C=C/O.CP=N  49.7 ± 0.6
CCC(C=O)NPC>>C=C.CPN/C=C/O  65.5 ± 0.6
CCC(C=O)NPC>>CC[C@H]1NP(C)[C@@H]1O  74.8 ± 0.6
CCC(C=O)NPC>>CC/C(=C\O)NPC  78.2 ± 0.6
CCC(C=O)NPC>>CC.CP/N=C/C=O  109.7 ± 0.6
CC1(OF)C(=O)C1=S>>CC(=O)C(=S)C#[O+].[F-]  0.5 ± 0.6
CC1(OF)C(=O)C1=S>>CC(=O)C(=O)C#[S+].[F-]  4.0 ± 0.6
CC1(OF)C(=O)C1=S>>C/C(OF)=C1\SC1=O  5.5 ± 0.6